Calculated reactions (gas phase, electronic energies; relative to separate molecules; closed-shell steps only)

product, barrier (kJ/mol)

Start: N#CC/C(=C/c1ccco1)C1CC1
N#CCC(/C=C1\CC=CO1)=C1CC1	207 ± 4  ([1,5] hydrogen shift)

Start: C#CC/C=C(/CCO)C1CC1
C#CCCC(=C)C1CC1.C=O	178 ± 2  (loss of formaldehyde)
C=C1CC1/C(=C/CO)C1CC1	222 ± 2
OCC/C(=C/C1C=C1)C1CC1	299 ± 2
C#CC/C=C(/CCO)C(=C)C	337 ± 9
C#CC/C=C(/C)C1CC1.C=O	385 ± 2  (loss of formaldehyde)
OCCC(=C1CC1)C1C=CC1	464 ± 9

Start: CNOC(S)C(C)=N
CC(=N)C=S.CNO	175 ± 2
C[NH2+]O/C(S)=C(\C)[NH-]	224 ± 2  ([1,3] hydrogen shift)
CNO[C@H]1S[C@]1(C)N	227 ± 2
C=N.CC(=N)C(O)S	251 ± 2
C=C(N)C(S)ONC	307 ± 2  ([1,3] hydrogen shift)
C/C([NH-])=C/[SH2+].CN=O	311 ± 2

Start: CS/C=C(\S)C1CC1
C.S=CC(=S)C1CC1	250 ± 2  (loss of methane)

Start: C/C(=C\N(C)C)C1CC1
C=CC/C(C)=C/N(C)C	255 ± 9
C=C/C=C(/C)CN(C)C	275 ± 9
CN(C)[C@H]1C[C@@H]1C1CC1	327 ± 9
CN(C)[C@H]1C[C@H]2C[C@]21C	396 ± 9

Start: B/C=C(\NC)C(N)S
B/C=C(\NC)C([NH3+])[S-]	111 ± 2  ([1,3] hydrogen shift)
BC[C@]1(NC)S[C@@H]1N	132 ± 3
B/C=C(/C=N)NC.S	185 ± 2  (loss of hydrogen sulfide)

Start: CC/C(CC(C)Cl)=N/C
C/C=C/C(CC)=N\C.Cl	237 ± 3  (loss of hydrogen chloride)
C=CC/C(CC)=N\C.Cl	237 ± 3  (loss of hydrogen chloride)
C=NC(Cl)(CC)CCC	278 ± 3
C=C(CC)NC.C=CCl	284 ± 3
CC/C(CCCCl)=N/C	321 ± 3
C=NC(=C)CC.CCCl	337 ± 9

Start: CCN=N.F/C=C1/CNO1
CCNNC(F)C1=CNO1	169 ± 3  (addition)
CCN(N)C(F)C1=CNO1	170 ± 3  (addition)

Start: CCCOCC/C=N\C
C=CN=C.CCCOC	330 ± 9
C/N=C\CC=O.CCC	384 ± 9

Start: C=C(OC(F)(F)F)C1CC1
C#CC1CC1.OC(F)(F)F	266 ± 3
C=CCC(=C)OC(F)(F)F	266 ± 9
C=C(F)C1CC1.O=C(F)F	272 ± 3
C=C/C=C(\C)OC(F)(F)F	283 ± 9
O=C(CC(F)(F)F)C1CC1	361 ± 3  ([1,3] shift of a group)

Start: CC(=C=S)/N=N/CC=O
O=CCN/N=C1\CC1=S	204 ± 3
CC(=C=S)N/N=C\C=O	224 ± 3  ([1,3] hydrogen shift)
CC(=C=S)/N=N/C=C/O	266 ± 3  ([1,3] hydrogen shift)

Start: ClC1=C(Br)COC1
Clc1cocc1Br.[H][H]	244 ± 2  (loss of hydrogen)
ClC1C=C(Br)CO1	341 ± 9
ClC1=C(CBr)OC1	392 ± 3
ClCC1=C(Br)CO1	419 ± 2
ClC(Br)=C1COC1	446 ± 9